Computed reactions and their energies (gas phase, electronic energies; reactants and products apart; closed-shell steps only; ±3 kJ/mol)

# COC(=O)C1ON1C
1. CNC(=O)C(=O)OC; reaction energy -288 kJ/mol
2. C=NC(O)C(=O)OC; reaction energy -192 kJ/mol
3. C=NO/C=C(\O)OC; reaction energy 61 kJ/mol

---

# C1=C2CC2=CS1.NC1=C(N)NC1
1. N=C1CN[C@]1(N)[C@]12CSC=C1C2; reaction energy -137 kJ/mol  (addition)
2. NC1=C(NC2SCC3=C2C3)CN1; reaction energy -29 kJ/mol  (addition)
3. NC1=C(NC23CSC=C2C3)NC1; reaction energy -82 kJ/mol  (addition)

---

# O=C1CC(=O)N(B(O)O)C(=O)N1
1. O=C1CC(=O)N(B(O)O)C(O)=N1; reaction energy 87 kJ/mol  ([1,3] hydrogen shift)
2. O=C1CC(O)=NC(=O)N1B(O)O; reaction energy 57 kJ/mol  ([1,3] hydrogen shift)
3. O=c1cc(O)n(B(O)O)c(=O)[nH]1; reaction energy 19 kJ/mol  ([1,3] hydrogen shift)
4. NC(=O)N(B(O)O)C(=O)C=C=O; reaction energy 133 kJ/mol
5. N=C(O)N(B(O)O)C(=O)C=C=O; reaction energy 209 kJ/mol
6. O=C=NC(=O)CC(=O)NB(O)O; reaction energy 77 kJ/mol
7. C=C(O)N(B(O)O)C(=O)N=C=O; reaction energy 159 kJ/mol
8. O=C=NC(=O)C/C(O)=N/B(O)O; reaction energy 154 kJ/mol
9. CC(=O)N(B(O)O)C(=O)N=C=O; reaction energy 97 kJ/mol

---

# C=NC(=C)C(=C)CC
1. C=C(CC)C1=NCC1; reaction energy -3 kJ/mol  (ring closure (ring of 4))
2. C=NC1=C(CC)CC1; reaction energy 19 kJ/mol  (ring closure (ring of 4))
3. C#[N+][C-](C)C(=C)CC; reaction energy 92 kJ/mol  ([1,4] hydrogen shift)
4. C#N.C=C=C(C)CC; reaction energy 68 kJ/mol  (loss of hydrogen cyanide)
5. C#CCC.C=C=NC; reaction energy 186 kJ/mol

---

# CC#CN1C=CCC1
1. C/C=[C-]/[N+]1=CC=CC1; reaction energy 90 kJ/mol  ([1,5] hydrogen shift)

---

# CCCC(O)CC(=O)N=[N+]=[N-]
1. CCCC(O)Cc1nnno1; reaction energy 65 kJ/mol  (ring closure (ring of 5))
2. CCCC(O)CN=C=O.N#N; reaction energy -214 kJ/mol  (loss of nitrogen)
3. CCCC(O)C=C=O.[N-]=[N+]=N; reaction energy 155 kJ/mol

---

# C#CCC(F)=S.C/C=C(/S)CCl
1. C#CC[C@](F)(S)[C@@H](C)C(=S)CCl; reaction energy -77 kJ/mol  (addition)
2. C#CC[C@](F)(S)[C@H](C)/C(S)=C/Cl; reaction energy -77 kJ/mol  (addition)
3. C=C(CC(F)=S)C(C)C(=S)CCl; reaction energy -169 kJ/mol  (addition)
4. C#CC[C@H](F)S[C@H](C)/C(S)=C/Cl; reaction energy -65 kJ/mol  (addition)

---

# C=CC(=N)C(C)(CC)CS
1. C=C.C=C/C(N)=C(/C)CS; reaction energy 105 kJ/mol  (loss of ethylene)
2. CC[C@]1(C)CS[C@H](C)C1=N; reaction energy -88 kJ/mol
3. CCC1(C)CSCCC1=N; reaction energy -90 kJ/mol
4. CC/C(C)=C\S.CC=C=N; reaction energy 119 kJ/mol
5. C=CC(=N)C(C)CC.C=S; reaction energy 109 kJ/mol